Computed activation energies (electronic energies, gas phase; relative to separate molecules; closed-shell steps only; from a machine-learned potential)

{"reactant": "O=C1C[C@@H]2C=C[C@H]1C2", "reactions_ev": [{"product": "O=C1C[C@H]2C=CC[C@@H]12", "barrier": 2.3, "error": 0.09, "type": "[1,3] shift of a group"}, {"product": "O=C=CC1CC=CC1", "barrier": 3.39, "error": 0.09}, {"product": "OC1=C2C=CC(C1)C2", "barrier": 3.69, "error": 0.02, "type": "[1,3] hydrogen shift"}]}
{"reactant": "C=NC#CC(F)=S", "reactions_ev": [{"product": "FC1=C=C=NCS1", "barrier": 1.56, "error": 0.02, "type": "ring closure (ring of 6)"}, {"product": "C=C(C#N)C(F)=S", "barrier": 2.15, "error": 0.02, "type": "[1,3] shift of a group"}, {"product": "C=NC(F)=C=C=S", "barrier": 2.56, "error": 0.02, "type": "[1,3] shift of a group"}, {"product": "FC(S)=C=C1C=N1", "barrier": 3.16, "error": 0.02}]}
{"reactant": "CC/C=C/CNCC", "reactions_ev": [{"product": "C=CCCC.CC=N", "barrier": 2.38, "error": 0.03}, {"product": "C=CCC.C=NCC", "barrier": 3.31, "error": 0.09}, {"product": "C.C=NC/C=C/CC", "barrier": 3.76, "error": 0.09, "type": "loss of methane"}]}
{"reactant": "C=C(N)C1=C(Br)CC(C)=CN1", "reactions_ev": [{"product": "C=C(N)[C-]1[NH+]=C[C@@]2(C)C[C@@]12Br", "barrier": 1.56, "error": 0.03, "type": "ring closure (ring of 3)"}, {"product": "CC(=[NH2+])C1=C(Br)CC(C)=C[N-]1", "barrier": 1.84, "error": 0.03, "type": "[1,4] hydrogen shift"}, {"product": "C=C(N)C1=NC[C@@]2(C)C[C@@]12Br", "barrier": 3.15, "error": 0.03}]}
{"reactant": "[BH3-][O+](C)C(=O)OCO", "reactions_ev": [{"product": "C=O.[BH3-][O+](C)C(=O)O", "barrier": 1.04, "error": 0.02, "type": "loss of formaldehyde"}, {"product": "BOC.O=COCO", "barrier": 1.24, "error": 0.02}]}
{"reactant": "CC#CC(Cl)N(C)O", "reactions_ev": [{"product": "CC#C/C(Cl)=N/C.O", "barrier": 2.73, "error": 0.02, "type": "loss of water"}, {"product": "C=NC(Cl)C#CC.O", "barrier": 2.83, "error": 0.02, "type": "loss of water"}, {"product": "C/C=C1/ON(C)C1Cl", "barrier": 3.44, "error": 0.03}]}
{"reactant": "C=C1C(=O)CC1(C)C(C)=C=O", "reactions_ev": [{"product": "C=c1oc(=O)c(C)c(C)c1=C", "barrier": 1.69, "error": 0.02, "type": "[3,3] sigmatropic shift"}, {"product": "C=C=C1CC(C)=C(C)C(=O)O1", "barrier": 1.98, "error": 0.02, "type": "[3,3] sigmatropic shift"}, {"product": "C=C=C(O)CC(=C)C(C)=C=O", "barrier": 2.49, "error": 0.02}, {"product": "C=CC(C)(C=C=O)C(C)=C=O", "barrier": 3.44, "error": 0.02}]}
{"reactant": "CCC(=C(N)N)C(N)CC", "reactions_ev": [{"product": "C.C=C(C(=N)N)C(N)CC", "barrier": 2.77, "error": 0.03, "type": "loss of methane"}, {"product": "C=C.CC/C(=C/N)C(N)N", "barrier": 3.14, "error": 0.03, "type": "loss of ethylene"}, {"product": "CC.CCC(C=N)=C(N)N", "barrier": 4.5, "error": 0.03, "type": "loss of ethane"}]}
{"reactant": "C/C=C/[C@@H](C)[C@@](C)(O)N=N", "reactions_ev": [{"product": "C/C=C\\CC.CC(=O)N=N", "barrier": 2.16, "error": 0.03}, {"product": "C.C/C=C/C(C)C(=O)N=N", "barrier": 4.08, "error": 0.03, "type": "loss of methane"}, {"product": "C/C=C/CC.CC(=O)N=N", "barrier": 4.11, "error": 0.03}]}
{"reactant": "C1OC2CN=C1O2", "reactions_ev": [{"product": "C=N[C]COC=O", "barrier": 0.79, "error": 0.02}, {"product": "O=CCN1CC1=O", "barrier": 1.18, "error": 0.02}, {"product": "[C]1OC2CN1CO2", "barrier": 1.18, "error": 0.02, "type": "[1,2] shift of a group"}, {"product": "C=NC(=C)OC=O", "barrier": 1.23, "error": 0.02}]}
{"reactant": "CCONC(=O)CCO", "reactions_ev": [{"product": "CCO/N=C(/O)CCO", "barrier": 1.9, "error": 0.03, "type": "[1,3] hydrogen shift"}, {"product": "C=C(O)NOCC.C=O", "barrier": 2.02, "error": 0.03, "type": "loss of formaldehyde"}, {"product": "CC=O.N=C(O)CCO", "barrier": 2.34, "error": 0.03, "type": "loss of acetaldehyde"}, {"product": "CCONC1(O)CCO1", "barrier": 2.34, "error": 0.03}, {"product": "CCON/C(O)=C\\CO", "barrier": 2.89, "error": 0.03, "type": "[1,3] hydrogen shift"}, {"product": "C=CC(=O)NOCC.O", "barrier": 3.02, "error": 0.03, "type": "loss of water"}, {"product": "CCO.CCON=C=O", "barrier": 3.75, "error": 0.03, "type": "loss of ethanol"}]}
{"reactant": "NN=C=C(N)O.SC1CN=CO1", "reactions_ev": [{"product": "N=C(O)/C(=N/N)[C@@H]1NC[C@@H](S)O1", "barrier": 0.58, "error": 0.04, "type": "addition"}, {"product": "NN=C=C(N)O.O=CNCC=S", "barrier": 1.07, "error": 0.04}, {"product": "NC(O)=C=NN/C=N\\CC(O)S", "barrier": 2.12, "error": 0.04}]}